Easiest reactions found, calculated (gas phase, no zero-point energy; reactants and products apart; closed-shell steps only; machine-learned potential)

Reactant: Nc1ccc([SiH2]OCC2CC2)cc1
Product: C=C(C)CO[SiH2]c1ccc(N)cc1
Reaction energy: -8 ± 1 kcal/mol
Barrier: 71 ± 2 kcal/mol

Reactant: Nc1ccc([SiH2]OCC2CC2)cc1
Product: CC/C=C/O[SiH2]c1ccc(N)cc1
Reaction energy: -8 ± 1 kcal/mol
Barrier: 73 ± 2 kcal/mol

Reactant: Nc1ccc([SiH2]OCC2CC2)cc1
Product: N=C1C=CC([SiH2]OCC2CC2)=CC1
Reaction energy: 28 ± 1 kcal/mol
Barrier: 82 ± 1 kcal/mol

Reactant: Nc1ccc([SiH2]OCC2CC2)cc1
Product: C1=C[C@@H]2N[C@@H]2C=C1[SiH2]OCC1CC1
Reaction energy: 46 ± 1 kcal/mol
Barrier: 90 ± 2 kcal/mol


Reactant: C=C(N=C=O)C(C)O
Product: C=C1N=C(O)OC1C
Reaction energy: -3 ± 1 kcal/mol
Barrier: 52 ± 1 kcal/mol

Reactant: C=C(N=C=O)C(C)O
Product: C=C1NC(=O)OC1C
Reaction energy: -18 ± 1 kcal/mol
Barrier: 69 ± 1 kcal/mol

Reactant: C=C(N=C=O)C(C)O
Product: C[C@@H]1O[C@]1(C)N=C=O
Reaction energy: 8 ± 1 kcal/mol
Barrier: 69 ± 1 kcal/mol

Reactant: C=C(N=C=O)C(C)O
Product: C#CC(C)O.N#CO
Reaction energy: 61 ± 1 kcal/mol
Barrier: 72 ± 1 kcal/mol

Reactant: C=C(N=C=O)C(C)O
Product: C=C=NC=O.CC=O
Reaction energy: 43 ± 1 kcal/mol
Barrier: 79 ± 1 kcal/mol

Reactant: C=C(N=C=O)C(C)O
Product: C=C=NC=O.C=CO
Reaction energy: 52 ± 1 kcal/mol
Barrier: 82 ± 1 kcal/mol

Reactant: C=C(N=C=O)C(C)O
Product: C.C=C(C=O)N=C=O
Reaction energy: 9 ± 1 kcal/mol
Barrier: 89 ± 1 kcal/mol

Reactant: C=C(N=C=O)C(C)O
Product: C=CN=C=O.CC=O
Reaction energy: 18 ± 1 kcal/mol
Barrier: 91 ± 1 kcal/mol


Reactant: C=C(C)[SiH2]OC[Si](C)(C)C
Product: C=C(C)[SiH2]O[Si](C)(C)CC
Reaction energy: -43 ± 1 kcal/mol
Barrier: 68 ± 1 kcal/mol

Reactant: C=C(C)[SiH2]OC[Si](C)(C)C
Product: C=C(C[Si](C)(C)C)[SiH2]OC
Reaction energy: -2 ± 1 kcal/mol
Barrier: 88 ± 1 kcal/mol

Reactant: C=C(C)[SiH2]OC[Si](C)(C)C
Product: CC1CC[Si](C)(C)CO[SiH2]1
Reaction energy: -12 ± 1 kcal/mol
Barrier: 91 ± 1 kcal/mol

Reactant: C=C(C)[SiH2]OC[Si](C)(C)C
Product: C[C@@H]1C[C@@H]([Si](C)(C)C)O[SiH2]1
Reaction energy: -15 ± 1 kcal/mol
Barrier: 93 ± 1 kcal/mol

Reactant: C=C(C)[SiH2]OC[Si](C)(C)C
Product: C[C@@H]1C[C@H]([Si](C)(C)C)O[SiH2]1
Reaction energy: -15 ± 1 kcal/mol
Barrier: 98 ± 1 kcal/mol


Reactant: CC1(C#N)NS1.N#C/N=C(/Cl)Br
Product: C[C@@]1(C2=N[C@](Cl)(Br)N=C=N2)NS1
Reaction energy: 13 ± 1 kcal/mol
Barrier: 30 ± 1 kcal/mol


Reactant: CC#C[SiH2]OCC1CCC1
Product: C=C.C=CCO[SiH2]C#CC
Reaction energy: 24 ± 1 kcal/mol
Barrier: 70 ± 2 kcal/mol

Reactant: CC#C[SiH2]OCC1CCC1
Product: CC1=C[SiH2]OC1C1CCC1
Reaction energy: -24 ± 1 kcal/mol
Barrier: 78 ± 2 kcal/mol

Reactant: CC#C[SiH2]OCC1CCC1
Product: CC1=C[SiH2]OC[C@@H]2CC[C@H]12
Reaction energy: -22 ± 1 kcal/mol
Barrier: 86 ± 1 kcal/mol


Reactant: F/C(Cl)=C(\Cl)C1CC1=S
Product: C=C1C=C(Cl)C(F)(Cl)S1
Reaction energy: -41 ± 1 kcal/mol
Barrier: 27 ± 2 kcal/mol

Reactant: F/C(Cl)=C(\Cl)C1CC1=S
Product: FC1(Cl)C(=S)CC=C1Cl
Reaction energy: -39 ± 1 kcal/mol
Barrier: 48 ± 2 kcal/mol


Reactant: C/[N+]([O-])=C/C(C)(C)C
Product: [CH2-]/[N+](O)=C/C(C)(C)C
Reaction energy: 38 ± 1 kcal/mol
Barrier: 55 ± 1 kcal/mol

Reactant: C/[N+]([O-])=C/C(C)(C)C
Product: CN(O)C1CC1(C)C
Reaction energy: 12 ± 1 kcal/mol
Barrier: 55 ± 1 kcal/mol

Reactant: C/[N+]([O-])=C/C(C)(C)C
Product: CO/N=C\C(C)(C)C
Reaction energy: 0 ± 1 kcal/mol
Barrier: 75 ± 1 kcal/mol

Reactant: C/[N+]([O-])=C/C(C)(C)C
Product: [CH]N(C)OC(C)(C)C
Reaction energy: 40 ± 1 kcal/mol
Barrier: 89 ± 1 kcal/mol


Reactant: CSN(C)C=N.N[C@@H]1[C@H](N)[C@H]1S
Product: CSN(C)[C@@H](N)S[C@H]1[C@H](N)[C@@H]1N
Reaction energy: -8 ± 1 kcal/mol
Barrier: 22 ± 1 kcal/mol